Ring closure (ring of 4): 12 computed examples (gas phase, no zero-point energy; closed-shell steps only; ±0.03 eV)

(barrier, reaction energy; eV)
C=C(C=N)N(CC)CCC>>CCCN(CC)C1=CNC1  2.31  0.83
CC=C=C(C)C(N)=C=O>>C/C=C1/C(=O)C(N)=C1C  0.63  -1.23
S=C=NC(=C=S)C1=NC1>>S=C=NC1=C2CN2C1=S  1.92  1.72
C=CC(=C)/C(O)=C/CC>>C=CC1=C(O)C(CC)C1  1.73  0.13
C=C(C)/C(C)=C(/C)NN>>CC1=C(C)C(C)(NN)C1  1.74  0.17
C=C(P)/C(=C\OC)OC>>COC1=C(P)CC1OC  1.95  0.11
CC1=CC=C=C(Cl)C1>>CC12C=CC1=C(Cl)C2  2.25  1.11
C=C(O)C(Br)=C=C(C)C>>CC(C)=C1CC(O)=C1Br  1.44  -0.32
C=CC(=C)/C(O)=C/CC>>CC/C=C(\O)C1=CCC1  1.85  0.37
COCC#CC(N)F>>COCC1=[C-]C(F)[NH2+]1  2.58  2.40
C=CC1=CNO1>>C1=C2ONC2C1  2.68  1.91
C=C(F)/C(N)=N\CO>>NC1=C(F)CN1CO  2.50  1.07